Loss of acetylene, calculated barrier (electronic energies, gas phase; closed-shell steps only; machine-learned potential, ±2 kJ/mol)

barrier in kJ/mol
C=COC#CC(=O)C(O)Cl>>C#C.O=C=CC(=O)C(O)Cl  168
C#CC(O)(C=C)NC>>C#C.C=CC(=O)NC  194
C=CC(N)(C#CF)CC>>C#C.CCC(N)=C=CF  243
C=COC(=O)C(Cl)/C=C\C>>C#C.C/C=C\C(Cl)C(=O)O  253
C=CC(F)/C(C)=C\[SiH3]>>C#C.C/C(=C\F)C[SiH3]  291
C=CC/C=C(/C)N>>C#C.C=CC(C)N  330
C#CC(O)(C=C)CN>>C#C.C=CC(=O)CN  337
C=CN(C)C(C)(C)Cl>>C#C.CNC(C)(C)Cl  476